[1,2] hydrogen shift, calculated barrier and reaction energy (gas phase, no zero-point energy; closed-shell steps only; from a machine-learned potential, ±0.6 kcal/mol)

barrier, reaction energy in kcal/mol
CSC1=CC(BN)=[S+][BH2-]1 → CSC1BSC(BN)=C1: 6.9, -10.6
CCB(C)C(C)N → CC[BH-](C)C(C)=[NH2+]: 14.1, 11.8
CCC(C)(C)B(C)C=N → CCC(C)(C)[BH-](C)C#[NH+]: 17.6, 9.0
C/C(CO)=C1/C=CC=[S+]1 → CC(C=[OH+])c1cccs1: 23.9, 8.6
CC(=O)B1SC1C(F)F → CC(=O)[BH-]1[S+]=C1C(F)F: 55.3, 23.7
OC#CC#CNSCCl → [O-]C=C=C=C=[NH+]SCCl: 57.2, -1.1
C=C=C1C=CSN1 → C=C=C1C[C]SN1: 62.2, 36.4
OCC1C=CCN=C1 → OCC1C=C[CH-][NH+]=C1: 63.0, 20.4
C[C@H]1C=CN[C@@]1(C)Cl → C[C@H]1C[C]N[C@@]1(C)Cl: 63.3, 30.4
CS[C@H]1NC=C[C@]1(C)C#N → CS[C@H]1N[C]C[C@]1(C)C#N: 64.3, 27.3
C1=NC2CC[BH-]3C1[S+]32 → [C]1NC2CC[BH-]3C1[S+]32: 72.8, 31.1
COCCC(O)c1ccncc1 → COCCC(O)c1c[c-][nH+]cc1: 88.1, 43.2